[1,2] shift of a group: 10 computed examples (gas phase, electronic energies; closed-shell steps only; machine-learned potential)

barrier, reaction energy in kJ/mol
O=C(CS)C([O-])c1ccncc1 | O=CC([O-])(CS)c1ccncc1 | 75 ± 4 | -7 ± 4
CC(=O)[C@@H]([O-])[C@@H]1CO1 | C[C@@]([O-])(C=O)[C@@H]1CO1 | 88 ± 1 | 2 ± 1
N#Cc1ccc(C([O-])C(=O)CCCl)cc1 | N#Cc1ccc(C([O-])(C=O)CCCl)cc1 | 89 ± 4 | 2 ± 4
CCC(=O)C[O-] | [CH2-]OC(=O)CC | 121 ± 1 | 93 ± 1
CN(C)CC(=O)C[O-] | [CH2-]OC(=O)CN(C)C | 125 ± 2 | 95 ± 2
O=C(C[O-])COC(F)(F)F | [CH2-]OC(=O)COC(F)(F)F | 132 ± 3 | 92 ± 3
O=C(C[O-])Cc1ccc(Cl)cc1 | [CH2-]OC(=O)Cc1ccc(Cl)cc1 | 139 ± 4 | 104 ± 4
CS(=O)(=O)CC(=O)C[O-] | [CH2-]OC(=O)CS(C)(=O)=O | 142 ± 3 | 107 ± 3
CC(=O)C([O-])C(C)C | CC(=O)O[CH-]C(C)C | 160 ± 1 | 112 ± 1
CC1(OCCl)CCCSS1 | CC1(OCCl)CCCS1=S | 240 ± 9 | 70 ± 3